Computed reactions, easiest found (gas phase, electronic energies; relative to separate molecules; closed-shell steps only; ±0.04 eV)

reaction, barrier, reaction energy (eV)
C=C1C(=N)C1C.CCC(=N)CC >> CCC(=N)[C@@H](C)C[C@@H]1C(=N)[C@H]1C  3.14  -1.45
C=C1C(=N)C1C.CCC(=N)CC >> CCC(=N)CCC[C@@H]1C(=N)[C@H]1C  3.74  -1.40